Calculated barriers (electronic energies, gas phase)

Reactant: C[C@H]1O[C@H]1[C@H](N)O
Product: C[C@H]1O[C@H]1C=O.N
Barrier: 42.1 ± 0.5 kcal/mol

Reactant: C[C@H]1O[C@H]1[C@H](N)O
Product: C[C@H]1O[C@H]1C=N.O
Barrier: 55.7 ± 0.5 kcal/mol

Reactant: C[C@H]1O[C@H]1[C@H](N)O
Product: CCC(=O)C(N)O
Barrier: 59.6 ± 2.1 kcal/mol

Reactant: C[C@H]1O[C@H]1[C@H](N)O
Product: C=C[C@@H](O)[C@H](N)O
Barrier: 61.4 ± 0.5 kcal/mol

Reactant: N[C@H]1[C@@H](O)CN[C@@H]1N=O
Product: N=CC(O)CN/C=N/O
Barrier: 31.9 ± 0.6 kcal/mol

Reactant: N[C@H]1[C@@H](O)CN[C@@H]1N=O
Product: N[C@@H]1/C(=N\O)NC[C@@H]1O
Barrier: 51.1 ± 0.6 kcal/mol

Reactant: N[C@H]1[C@@H](O)CN[C@@H]1N=O
Product: N[C@H]1C=CN[C@@H]1N=O.O
Barrier: 74.2 ± 0.6 kcal/mol

Reactant: N[C@H]1[C@@H](O)CN[C@@H]1N=O
Product: NCC(N=O)NCC=O
Barrier: 91.3 ± 0.6 kcal/mol

Reactant: CCN(C)C(=C=S)C(C)O
Product: C=NCC.CC(O)C#CS
Barrier: 49.7 ± 0.7 kcal/mol

Reactant: CCN(C)C(=C=S)C(C)O
Product: C=CO.CCN(C)C#CS
Barrier: 51.4 ± 0.7 kcal/mol

Reactant: CCN(C)C(=C=S)C(C)O
Product: C/N=C(\C=S)C(C)O.C=C
Barrier: 58.7 ± 0.7 kcal/mol

Reactant: CCN(C)C(=C=S)C(C)O
Product: C=C.CNC(=C=S)C(C)O
Barrier: 73.5 ± 0.7 kcal/mol

Reactant: CCN(C)C(=C=S)C(C)O
Product: C.CCN(C)C(=C=S)C=O
Barrier: 90.4 ± 0.7 kcal/mol